Ring closure (ring of 4), calculated barrier and reaction energy (electronic energies, gas phase; closed-shell steps only)

barrier, reaction energy in eV
C=C(S)C(=C)C=S>>S=CC1=C(S)CC1  1.52 ± 0.02  -0.11 ± 0.02
C=NC(C)=S>>CC1=NCS1  0.95 ± 0.02  -0.10 ± 0.02
C=C(CC)N=O>>CCC1=NOC1  1.63 ± 0.02  -0.03 ± 0.02
COCNOC(=C=O)C=O>>COCNOC1=COC1=O  0.73 ± 0.03  +0.53 ± 0.03
CO/C=C(\OC)C(N)=O>>COC1=C(N)OC1OC  2.18 ± 0.03  +1.70 ± 0.03
CSC1=C(F)CCC/C1=C\Cl>>CSC1=C2CCC[C@]1(F)[C@@H]2Cl  2.62 ± 0.03  +1.82 ± 0.03